Isomers by computed energy, kcal/mol (gas phase, electronic energies; best shapes found)

isomer,energy
N#C/C=C1\CCO1,0.0
N#CC#CCCO,10.3 ± 0.5
C=C=C(C#N)CO,12.6 ± 0.5
N=C=C=C1CC1O,55.0 ± 0.5

---

isomer,energy
C=C/C=N\C=N/S,0.0
C=CS/N=C/N=C,5.7 ± 2.1
C=CC/N=C\N=S,23.2 ± 2.1

---

isomer,energy
BN=CCNC=O,0.0
B/N=C(\C=O)CN,12.6 ± 0.5
B/N=C1/CNC1O,26.3 ± 0.5
BN[C@@]12CN1[C@@H]2O,42.2 ± 0.5

---

isomer,energy
CN(C)C1=CC(=O)C=CC1([O-])F,0.0
CN(C)C1=CC(=O)C(F)C=C1[O-],6.7 ± 0.9
CN(C)C1=CC([O-])(F)C=CC1=O,9.0 ± 0.9
CN(C)C1=C([O-])C=CC(=O)C1F,13.1 ± 0.9

---

isomer,energy
C=C/C(Cl)=N\C1COC1=O,0.0
C[C@@H]1C(Cl)=N[C@]12COC2=O,0.8 ± 0.7
C/C=C(Cl)\N=C1\COC1=O,4.1 ± 0.7
C/C=C(/Cl)N=C(C=O)C=O,9.2 ± 0.7
CC1OC2=C(CO2)N=C1Cl,28.7 ± 0.7

---

isomer,energy
C=C1N(C)[C@@]1(C)[C@H](C)C(=O)[SiH3],0.0
C#C[C@@](C)(NC)[C@H](C)C(=O)[SiH3],0.1 ± 0.8
C[NH+]1[C-]2CCC(C(=O)[SiH3])C21C,24.7 ± 0.8
C#C[C@@](C)(NC)[C@H](C)C(O)=[SiH2],28.6 ± 0.8